Substituent effects on [R]CC(O)O (loss of water), calculated (electronic energies, gas phase; products apart; closed-shell steps only; lowest routes found; machine-learned potential)

R = tert-butyl: CC(C)(C)CC(O)O → CC(C)(C)/C=C/O.O

| R | barrier (kcal/mol) | reaction energy (kcal/mol) |
|---|---|---|
| carboxy | 61.0 ± 0.3 | 17.1 ± 0.3 |
| tert-butyl | 69.6 ± 0.3 | 17.6 ± 0.3 |
| ethynyl | 69.6 ± 0.3 | 16.6 ± 0.2 |
| phenyl | 70.5 ± 0.4 | 17.9 ± 0.4 |
| 4-fluorophenyl | 70.6 ± 0.8 | 18.1 ± 0.8 |
| isopropenyl | 70.9 ± 0.3 | 15.9 ± 0.3 |
| ethyl | 71.4 ± 0.2 | 19.0 ± 0.2 |
| isopropyl | 71.5 ± 0.3 | 19.2 ± 0.3 |
| vinyl | 71.7 ± 0.2 | 15.6 ± 0.2 |
| cyanomethyl | 72.3 ± 0.5 | 20.5 ± 0.5 |
| mercapto | 72.4 ± 0.4 | 21.2 ± 0.3 |
| chloromethyl | 74.2 ± 0.4 | 19.4 ± 0.4 |
| acetoxy | 78.3 ± 0.3 | 23.4 ± 0.3 |
| fluoro | 78.9 ± 0.4 | 23.4 ± 0.4 |